Computed reactions and their energies (electronic energies, gas phase; reactants and products apart; closed-shell steps only; ±0.6 kcal/mol)

CCSC1=CC(C)O1
* C/C=C/C(=O)SCC, reaction energy -34.4 kcal/mol
* C/C=C\C(=O)SCC, reaction energy -32.5 kcal/mol
* C=C.CC1CC(=S)O1, reaction energy 5.1 kcal/mol
* C#CSCC.CC=O, reaction energy 18.5 kcal/mol
* C=CCC(=O)SCC, reaction energy -30.0 kcal/mol

C/C=C(\C=N\C1CC1)SC
* C=C/C=N\C/C(=C\C)SC, reaction energy -0.6 kcal/mol
* C=CC/N=C/C(=C\C)SC, reaction energy -3.0 kcal/mol
* CC/C(=C/N=C1CC1)SC, reaction energy 12.0 kcal/mol

COC(N)C/C(C)=C(/C)O
* CO[C@H](N)C[C@@H](C)C(C)=O, reaction energy -8.2 kcal/mol
* C=C(C)C(C)=O.COCN, reaction energy 16.1 kcal/mol
* CO[C@H]1C[C@@H](C)[C@@](C)(O)N1, reaction energy -13.0 kcal/mol
* C.COC(N)CC(C)=C=O, reaction energy 19.1 kcal/mol
* CC(C)=C(C)O.COC=N, reaction energy 14.6 kcal/mol

OC1=NCCC1N[SiH3]
* O=C1NCCC1N[SiH3], reaction energy -13.6 kcal/mol
* C1CC2N[SiH2]OC2=N1.[H][H], reaction energy -5.0 kcal/mol
* N[SiH3].OC1=CCC=N1, reaction energy 18.4 kcal/mol
* O[C@]12NCC[C@H]1N2[SiH3], reaction energy 23.6 kcal/mol
* N=[SiH2].OC1=CCCN1, reaction energy 50.2 kcal/mol
* O[C@H]1N2CC[C@]12N[SiH3], reaction energy 42.1 kcal/mol
* O=C=NCCCN[SiH3], reaction energy 0.5 kcal/mol
* O/C=N/CC/C=N/[SiH3], reaction energy 17.6 kcal/mol
* CC/N=C(O)\C=N\[SiH3], reaction energy 18.1 kcal/mol

CCC(N)(O)CCN=O
* CCC(=O)CCN=O.N, reaction energy 6.4 kcal/mol
* CCC(=N)CCN=O.O, reaction energy 12.2 kcal/mol
* CC/C(N)=C/CN=O.O, reaction energy 11.6 kcal/mol
* CCC(N)(O)C/C=N/O, reaction energy -17.6 kcal/mol
* CCC(N)=O.CCN=O, reaction energy -3.3 kcal/mol
* CC[C@](N)(O)[C@H](C)N=O, reaction energy -1.5 kcal/mol

Br[C@H]1O[C@@H]2C[C@H]12.C=C/C=C/C
* C/C=C\[C@@H](C)[C@@]12C[C@@H]1[C@@H](Br)O2, reaction energy -27.0 kcal/mol
* C/C=C\[C@H](C)[C@]1(Br)O[C@@H]2C[C@@H]21, reaction energy -24.8 kcal/mol
* C/C=C\[C@@H](C)[C@]12C[C@H]1O[C@@H]2Br, reaction energy -23.5 kcal/mol
* CC/C=C\C[C@@]12C[C@@H]1[C@@H](Br)O2, reaction energy -25.1 kcal/mol
* CC/C=C\C[C@]12C[C@H]1O[C@@H]2Br, reaction energy -21.7 kcal/mol